Lowest calculated barriers found (electronic energies, gas phase; products apart)

product, reaction energy, barrier (kcal/mol)

**C/C=C1\N[C@@H](C)P[C@H](C)P1S**
C/C=C1\[NH2+][C@@H](C)P[C@H](C)P1[S-]	11 ± 1	48 ± 1
C=CPC(C)P(S)C(=N)CC	15 ± 1	56 ± 1
C/C=N/C(=C\C)P(S)C(C)P	14 ± 1	56 ± 2
C=CPC(C)N/C(CC)=P\S	18 ± 1	61 ± 1
C/C=C1\NC(C)PC(C)=P1.S	29 ± 1	67 ± 1